Easiest reactions found, calculated (gas phase, electronic energies; reactants and products apart; closed-shell steps only; from a machine-learned potential)

reaction, barrier, reaction energy (kJ/mol)
COCC(C)OCBr >> CCC(OC)OCBr  266 ± 3  -22 ± 2
COCC(C)OCBr >> C=CCOC.OCBr  283 ± 2  89 ± 2
COCC(C)OCBr >> C.CC(C=O)OCBr  385 ± 3  8 ± 2
C=NC(=N)Cl.NSN1C=CC1 >> C=N[C@@](N)(Cl)[C@@H]1C=CN1SN  148 ± 3  -90 ± 3
CN=C=C=CC(C)C >> C=N[C]/C=C/C(C)C  228 ± 3  26 ± 2
CN=C=C=CC(C)C >> C#C/C=N/C.C=CC  232 ± 2  91 ± 2
CN=C=C=CC(C)C >> CNC#CC=C(C)C  282 ± 2  -17 ± 2
ON1[C@@H](Cl)[C@]1(Br)CF >> O/N=C(/CF)C(Cl)Br  159 ± 9  -91 ± 2
ON1[C@@H](Cl)[C@]1(Br)CF >> O/[N+](=C/Cl)[C-](Br)CF  166 ± 2  94 ± 2
ON1[C@@H](Cl)[C@]1(Br)CF >> O=NC(Br)(CF)CCl  223 ± 9  -33 ± 2
ON1[C@@H](Cl)[C@]1(Br)CF >> FCC1(Br)N=C1Cl.O  271 ± 2  -66 ± 2
ON1[C@@H](Cl)[C@]1(Br)CF >> O[C@@]1(CF)[C@H](Cl)N1Br  290 ± 3  -78 ± 2